Calculated reaction path (gas phase, no zero-point energy; machine-learned potential, ±0.5 kcal/mol)

CC1([SiH3])NCCS1 → C/C([SiH3])=N\CCS

18
reactant, positions in Å
C 1.80 0.26 -0.25
C 0.41 0.06 0.34
Si 0.40 0.22 2.22
N -0.56 0.95 -0.28
C -1.04 0.34 -1.51
C -1.42 -1.11 -1.22
S -0.18 -1.69 -0.03
H 1.78 0.15 -1.34
H 2.16 1.26 -0.00
H 2.49 -0.48 0.14
H 1.08 1.47 2.63
H -1.00 0.25 2.67
H 1.11 -0.92 2.81
H -1.36 1.07 0.34
H -0.24 0.37 -2.25
H -1.88 0.91 -1.90
H -1.38 -1.73 -2.11
H -2.41 -1.17 -0.78

18
transition state, 43.7 kcal/mol above the reactant
C 1.65 0.42 -0.65
C 0.54 0.59 0.33
Si 0.87 0.49 2.20
N -0.69 0.72 -0.04
C -1.29 0.21 -1.27
C -1.40 -1.32 -1.08
S -1.61 -1.78 0.68
H 1.31 0.30 -1.68
H 2.31 1.28 -0.59
H 2.23 -0.46 -0.37
H 1.79 1.61 2.50
H -0.40 0.66 2.89
H 1.56 -0.78 2.46
H -1.36 0.53 0.72
H -0.70 0.51 -2.14
H -2.28 0.67 -1.34
H -0.50 -1.79 -1.49
H -2.25 -1.65 -1.66

18
product, +14.6 kcal/mol relative to the reactant
C 0.90 1.65 -0.88
C 0.68 0.71 0.28
Si 1.46 0.99 1.98
N -0.02 -0.36 0.22
C -0.66 -0.71 -1.04
C -1.49 -1.97 -0.87
S -2.86 -1.75 0.29
H -0.05 1.98 -1.29
H 1.48 2.52 -0.58
H 1.44 1.14 -1.69
H 2.13 2.31 2.00
H 0.40 0.97 3.01
H 2.45 -0.06 2.26
H -2.10 -1.37 1.32
H 0.11 -0.88 -1.81
H -1.30 0.10 -1.39
H -0.86 -2.79 -0.53
H -1.94 -2.26 -1.81

Bond lengths, start to saddle to product (Å; atoms in order): C2–S7 1.88, 3.22, 4.31; N4–H14 1.01, 1.03, 2.56; S7–H14 3.02, 2.33, 1.34